Easiest reactions found, calculated (gas phase, no zero-point energy; relative to separate molecules; from a machine-learned potential, ±0.02 eV)

{
  "reactant": "C=C(C)C=N.CCO",
  "reactions_ev": [
    {
      "product": "C=C(C)C(N)OCC",
      "reaction_energy": -0.56,
      "barrier": 1.71,
      "type": "addition"
    },
    {
      "product": "CCOC(C)(C)C=N",
      "reaction_energy": -0.62,
      "barrier": 2.33,
      "type": "addition"
    },
    {
      "product": "CCOCC(C)C=N",
      "reaction_energy": -0.48,
      "barrier": 2.35,
      "type": "addition"
    },
    {
      "product": "CC(C=N)CCCO",
      "reaction_energy": -0.74,
      "barrier": 3.86,
      "type": "addition"
    },
    {
      "product": "CC(C)(C=N)CCO",
      "reaction_energy": -0.9,
      "barrier": 4.1,
      "type": "addition"
    }
  ]
}